Isomers, calculated energies in kcal/mol (gas phase, electronic energies; best shapes found; from a machine-learned potential, ±0.6 kcal/mol)

isomer,energy
CC(=O)C(N)CCN,0.0
NCCC(N)CC=O,7.4
NCC[C@H](N)[C@H]1CO1,29.6

isomer,energy
C/C(=C/N)C(C)(C)C,0.0
CC(C)(C)/C=C/CN,1.0
CC(C)(C)[C@H]1C[C@@H]1N,6.5
CC(C)(C)[C-]1CC1[NH3+],78.7

isomer,energy
CC#CC1=NCOC1,0.0
CC1=NCOCC#C1,29.8
CC1=C2[C-]3COC[N+]123,95.9

isomer,energy
CN1CCC(O)NC1,0.0
CN1CNC(CO)C1,7.7
CN(CN)C/C=C\O,12.2